Addition, calculated barrier and reaction energy (gas phase, electronic energies; relative to separate molecules; ±0.8 kcal/mol)

barrier, reaction energy in kcal/mol
C=CN1CC1N.CC(C=O)N=O>>C/C(=C\O[C@H](C)N1C[C@H]1N)N=O  28.2  -22.6
C[C@]1(O)O[C@@H]1Cl.O=C1N/C1=C\O>>C[C@]1(O[C@H](O)C2=C(O)N2)O[C@@H]1Cl  40.8  16.5
CCN(N)C=S.O=C1CC=CO1>>CCN(C=S)NC1(O)CC=CO1  41.5  -1.2
C=NCSN.Cc1nc[nH]c1N>>C=C1N=CNC1(N)N(C)CSN  41.9  -2.3
CC(=N)NC=O.N#CC(=S)SN>>C/C(=N/C=O)NC(S)(C#N)SN  44.8  2.9
C#CCC=C=O.CC(=O)SN=O>>C=C(O/C=C/CC=C=O)SN=O  44.9  -11.8